Calculated reactions, lowest barriers found (gas phase, electronic energies; products apart; machine-learned potential)

Reactant: C1NOP1
Product: C=[NH+]P[O-]
Reaction energy: -40.6 ± 0.3 kcal/mol
Barrier: 30.4 ± 2.0 kcal/mol

Reactant: C1NOP1
Product: C=N.O=P
Reaction energy: -20.5 ± 0.3 kcal/mol
Barrier: 34.6 ± 2.0 kcal/mol

Reactant: O=C=C=C=C(Cl)CO
Product: C=O.O=C=CC#CCl
Reaction energy: 18.5 ± 0.6 kcal/mol
Barrier: 47.5 ± 0.6 kcal/mol

Reactant: O=C=C=C=C(Cl)CO
Product: C=C(Cl)C#CC(=O)O
Reaction energy: -28.3 ± 0.6 kcal/mol
Barrier: 54.4 ± 0.6 kcal/mol

Reactant: O=C=C=C=C(Cl)CO
Product: O=C=CC1=C(Cl)CO1
Reaction energy: -9.8 ± 0.6 kcal/mol
Barrier: 64.8 ± 0.6 kcal/mol

Reactant: O=C=C=C=C(Cl)CO
Product: C=O.O=C=C=C=CCl
Reaction energy: 21.6 ± 0.6 kcal/mol
Barrier: 71.3 ± 2.1 kcal/mol

Reactant: O=C=C=C=C(Cl)CO
Product: O=CC#CC1(Cl)CO1
Reaction energy: 10.8 ± 0.6 kcal/mol
Barrier: 72.2 ± 0.6 kcal/mol

Reactant: O=C=C=C=C(Cl)CO
Product: O=C=C=C1OCC1Cl
Reaction energy: -9.6 ± 0.6 kcal/mol
Barrier: 75.0 ± 0.6 kcal/mol

Reactant: C=C1CCC(N)C1=C=C=S
Product: NC1CCC2=C1C#CSC2
Reaction energy: 26.0 ± 0.7 kcal/mol
Barrier: 37.4 ± 0.7 kcal/mol

Reactant: C=C1CCC(N)C1=C=C=S
Product: C=C1CCC2NC(S)=C=C12
Reaction energy: 20.4 ± 0.7 kcal/mol
Barrier: 61.8 ± 0.7 kcal/mol

Reactant: C=C1CCC(N)C1=C=C=S
Product: CC(=C=C=C=S)CCC=N
Reaction energy: 19.9 ± 0.7 kcal/mol
Barrier: 64.7 ± 0.7 kcal/mol

Reactant: C=C1CCC(N)C1=C=C=S
Product: C=C(C=C=C=S)CCC=N
Reaction energy: 13.9 ± 0.7 kcal/mol
Barrier: 73.3 ± 2.1 kcal/mol

Reactant: C=C1CCC(N)C1=C=C=S
Product: C=C(CC)C(=C=C=S)C=N
Reaction energy: 13.2 ± 0.7 kcal/mol
Barrier: 104.1 ± 0.7 kcal/mol

Reactant: C=NP(S)C(C)/N=C(/C)S
Product: C/C=N/C(C)(S)C/N=P/S
Reaction energy: 2.7 ± 0.7 kcal/mol
Barrier: 26.5 ± 0.7 kcal/mol

Reactant: C=NP(S)C(C)/N=C(/C)S
Product: C=NP(S)C(C)NC(=C)S
Reaction energy: 10.9 ± 0.7 kcal/mol
Barrier: 67.0 ± 0.7 kcal/mol